Calculated reactions, lowest barriers found (gas phase, no zero-point energy; reactants and products apart; closed-shell steps only; machine-learned potential, ±2 kJ/mol)

CC[C@@]12CC[C@@H]1[C@]2(C)N
  CCC1(C(C)=N)CCC1   Ea = 335 kJ/mol   reaction energy -60 kJ/mol
  CC[C@H]1CC[C@@H]1C(C)=N   Ea = 338 kJ/mol   reaction energy -61 kJ/mol


CC/N=C1\NS1
  C/C=N/C(N)=S   Ea = 158 kJ/mol   reaction energy -182 kJ/mol
  C/C=N\C(N)=S   Ea = 162 kJ/mol   reaction energy -172 kJ/mol


O=C(Cl)CF.P
  O=C(CF)[PH3]Cl   Ea = 78 kJ/mol   reaction energy 42 kJ/mol
  OC(P)(Cl)CF   Ea = 192 kJ/mol   reaction energy -36 kJ/mol
  O=CCF.PCl   Ea = 225 kJ/mol   reaction energy -16 kJ/mol


CC#CCC(=O)Cl.[SiH4]
  CC#CCC=O.[SiH3]Cl   Ea = 149 kJ/mol   reaction energy -107 kJ/mol
  CC#CCC(Cl)O[SiH3]   Ea = 157 kJ/mol   reaction energy -148 kJ/mol


CBC.O=C(Cl)CS
  CB(C)OC(Cl)CS   Ea = 43 kJ/mol   reaction energy -207 kJ/mol
  CBOC(C)(Cl)CS   Ea = 93 kJ/mol   reaction energy -176 kJ/mol
  CB(C)C(S)C(=O)Cl.[H][H]   Ea = 132 kJ/mol   reaction energy -14 kJ/mol
  C[BH-](C)[SH+]C=C=O.Cl   Ea = 189 kJ/mol   reaction energy 79 kJ/mol


C#CCCC(=O)Cl.CBC
  C=C(CCC(=O)Cl)B(C)C   Ea = 33 kJ/mol   reaction energy -201 kJ/mol
  C=C1CCC1(Cl)OB(C)C   Ea = 118 kJ/mol   reaction energy -231 kJ/mol
  C#CCCB(C)C.O=CCl   Ea = 188 kJ/mol   reaction energy -10 kJ/mol